[1,3] hydrogen shift: 25 computed examples (electronic energies, gas phase; closed-shell steps only; from a machine-learned potential)

barrier, reaction energy in eV
[BH3-]C(C#[O+])CC(C)(C)C | BC(C=O)CC(C)(C)C | 0.37 ± 0.03 | -0.65 ± 0.03
N=NC(S)(CO)CF | N=[NH+]C([S-])(CO)CF | 1.49 ± 0.02 | +0.73 ± 0.02
CC(S)NSC(=S)CO | CC([S-])[NH2+]SC(=S)CO | 1.71 ± 0.03 | +1.28 ± 0.03
OC1=C([SiH3])CPNN1 | [O-]C1=C([SiH3])CPN[NH2+]1 | 1.76 ± 0.02 | +0.98 ± 0.02
NC(=O)[C@H]1CC[C@@H](c2cccs2)C1=O | N=C(O)[C@H]1CC[C@@H](c2cccs2)C1=O | 2.13 ± 0.04 | +0.68 ± 0.04
CC(=O)NC1CCCC1=O | C/C(O)=N\C1CCCC1=O | 2.15 ± 0.03 | +0.59 ± 0.03
CS(=O)C1CCC(B(O)O)C1=O | [CH2-][S+](O)C1CCC(B(O)O)C1=O | 2.29 ± 0.04 | +1.29 ± 0.04
C[SiH2]/C(C=C=O)=C\O | C[SiH2]C(C=O)C=C=O | 2.48 ± 0.02 | -0.22 ± 0.02
BNC | [BH3-][NH+]=C | 2.63 ± 0.01 | +1.55 ± 0.01
S=CC1CCC1 | SC=C1CCC1 | 2.68 ± 0.02 | +0.04 ± 0.02
COC(=O)C1CCCC1=O | CO/C(O)=C1\CCCC1=O | 2.76 ± 0.02 | +0.32 ± 0.02
CNN1CCC(=S)C1 | CNN1CC=C(S)C1 | 2.78 ± 0.03 | +0.12 ± 0.02
CN/C=C/N(C)NCCN | C/N=C/CN(C)NCCN | 2.81 ± 0.03 | -0.13 ± 0.03
CO[C@H]1CC[C@H](NC(C)=O)C1=O | C=C(O)N[C@H]1CC[C@H](OC)C1=O | 2.95 ± 0.04 | +1.14 ± 0.04
CC1OC(=O)CC[SiH2]1 | CC1OC(O)=CC[SiH2]1 | 2.96 ± 0.02 | +0.81 ± 0.02
C/C=C(\CC)N(N)CO | C/[C-]=C(\CC)[NH+](N)CO | 3.03 ± 0.03 | +2.94 ± 0.03
N#C[C@H]1CC[C@H](CC(=O)O)C1=O | N#CC1=C(O)C(CC(=O)O)CC1 | 3.14 ± 0.04 | +0.19 ± 0.04
C[C@@H](/N=C(\F)CO)[C@H](C)O | C[C@@H](N/C(F)=C/O)[C@H](C)O | 3.23 ± 0.03 | +0.53 ± 0.03
C#C[C@H]1CC[C@H](c2ccc(F)cc2)C1=O | C#CC1=C(O)C(c2ccc(F)cc2)CC1 | 3.26 ± 0.05 | +0.07 ± 0.05
O=C1CCCC1[SiH3] | OC1=CCCC1[SiH3] | 3.26 ± 0.02 | +0.55 ± 0.02
CC[C@H]1CC[C@H](C2CCC2)C1=O | CCC1CCC(C2CCC2)=C1O | 3.29 ± 0.02 | +0.46 ± 0.02
O=C1CC=NC1=O | O=C1N=CC=C1O | 3.29 ± 0.02 | +0.10 ± 0.02
CC(=O)OC1CCCC1=O | CC(=O)OC1CCC=C1O | 3.31 ± 0.02 | +0.23 ± 0.02
O=C(O)CC1CCCC1=O | O=C(O)CC1CCC=C1O | 3.34 ± 0.02 | +0.51 ± 0.02
O=C1[C@H](Cl)CC[C@H]1[C@@H]1CO1 | OC1=C(Cl)CC[C@H]1[C@@H]1CO1 | 3.59 ± 0.03 | +0.29 ± 0.03